Calculated barriers (gas phase, no zero-point energy; ±0.6 kcal/mol)

**O=S(=O)(O)Cc1cccs1**
* O=S(=O)([O-])CC1=[S+]C=CC1, barrier 36.3 kcal/mol  ([1,5] hydrogen shift)
* O=S(=O)([O-])CC1=CCC=[S+]1, barrier 56.3 kcal/mol  (hydrogen shift)
* O=S(O)(O)=Cc1cccs1, barrier 68.2 kcal/mol  ([1,3] hydrogen shift)
* O.O=S([O-])/C=C1\C=CC=[S+]1, barrier 69.8 kcal/mol  (loss of water)
* Cc1cccs1.O=S(=O)=O, barrier 71.8 kcal/mol
* O=S(=O)(O)/C=C1\C=CCS1, barrier 99.2 kcal/mol  ([1,5] hydrogen shift)
* C=C=CC(=S)CS(=O)(=O)O, barrier 109.5 kcal/mol

**CC#CCS(=O)(=O)O**
* C=C=CC.O=S(=O)=O, barrier 39.7 kcal/mol
* CC#CC=S(=O)(O)O, barrier 65.7 kcal/mol  ([1,3] hydrogen shift)

**O=CCS(=O)(=O)O**
* O=S(=O)(O)/C=C\O, barrier 46.0 kcal/mol
* C=S(=O)(O)OC=O, barrier 61.6 kcal/mol  ([1,3] shift of a group)
* O=CC=S(=O)(O)O, barrier 63.5 kcal/mol  ([1,3] hydrogen shift)
* O=S(=O)(O)/C=C/O, barrier 66.8 kcal/mol  ([1,3] hydrogen shift)

**CC(=O)CS(=O)(=O)O**
* C=C(O)CS(=O)(=O)O, barrier 35.5 kcal/mol
* C/C(O)=C/S(=O)(=O)O, barrier 46.0 kcal/mol
* C/C(O)=C\S(=O)(=O)O, barrier 64.4 kcal/mol  ([1,3] hydrogen shift)
* CC(=O)C=S(=O)(O)O, barrier 67.7 kcal/mol  ([1,3] hydrogen shift)
* C=C=O.C=S(=O)(O)O, barrier 77.2 kcal/mol  (loss of ketene)